Addition: 25 computed examples (gas phase, electronic energies; relative to separate molecules; closed-shell steps only; from a machine-learned potential)

(barrier, reaction energy; kcal/mol)
- C=NCC#CS.CSC(=O)C=S → C=NCC(=C=S)SCC(=O)SC: 9.0 ± 0.8, -42.4 ± 0.8
- CNNC#CN.P[SiH]1CC1 → CNN[C]C(N)P[SiH]1CC1: 17.6 ± 0.8, -16.9 ± 0.7
- C/C=C/N=S.CN[C@@]12N[C@@H]1S2 → CC/C=N\SN(C)[C@@]12N[C@@H]1S2: 18.9 ± 2.2, -27.1 ± 2.1
- C=C1C=C(O)C1.CO/C=C\S → C=C1CC(=O)[C@@H]1[C@H](CS)OC: 23.8 ± 0.8, -33.7 ± 0.8
- C=C1COC=N1.CC(N)/C=C/S → C[C@@H](N)[C@@H](C=S)[C@]1(C)COC=N1: 25.3 ± 0.8, -22.3 ± 0.8
- CC(Cl)=C=N.CC1C(O)=C1F → C[C@@H]1C(=O)[C@@]1(F)[C@@](C)(Cl)[C]N: 27.7 ± 1.0, -31.8 ± 0.8
- C1=CCCC1.CP1C=NN1 → CP1NN[C@@H]1[C@H]1C=CCC1: 29.6 ± 0.7, -13.4 ± 0.7
- C=C(C)C=C=O.CC1(Br)N=CS1 → CC(=C=C=O)C[C@@H]1N[C@@](C)(Br)S1: 31.2 ± 0.8, -4.9 ± 0.8
- C=C(S)C(=O)O.C=C1CC1Br → C=C(S)C(=O)OC[C@@H]1C[C@@H]1Br: 33.3 ± 0.8, -26.4 ± 0.8
- FC1CC[SiH2]1.N=C1N=CCP1 → N=C1PCCN1[Si@@H]1CC[C@H]1F: 39.9 ± 0.8, -45.2 ± 0.8
- F/C=C/CCS.O=NCC1=CPS1 → O=NCC1=CP(C(CF)CCS)S1: 40.1 ± 0.9, -28.3 ± 0.9
- CC(N)(Cl)C#N.CNC1=CCC1 → CN[C@@]1(/N=C/[C@@](C)(N)Cl)C=CC1: 42.9 ± 0.8, -2.3 ± 0.8
- CC1CC1=N.O/N=c1\ccnns1 → C[C@@H]1C[C@H]1N[C@]1(N=O)C=CN=NS1: 46.6 ± 0.9, -9.3 ± 0.9
- C=C(Cl)C(C)F.NC1(O)CNC1 → C[C@@H](F)[C@@](C)(Cl)N1CC(N)(O)C1: 48.8 ± 0.8, -29.3 ± 0.8
- C=C1CC1S.NC1(C=O)CO1 → NC1(COCC2=C(S)C2)CO1: 49.5 ± 0.8, 3.4 ± 0.8
- C=C1NC1=C.CP1CC1C=O → C=C1NC1CO/C=C1\CP1C: 53.3 ± 0.8, -3.2 ± 0.8
- NN1C=CC1O.NS[SiH2]O → NS[SiH2]O[C@@H]1CN(N)[C@H]1O: 58.7 ± 0.7, -21.2 ± 0.7
- C#CC1CP1.CSCC1=NON1 → CSCC1=NON1/C=C/C1CP1: 61.4 ± 0.9, -36.6 ± 0.8
- COC(=O)ON.C[C@@H]1CC[C@@H]1P → CO[C@H](ON)OP[C@H]1CC[C@H]1C: 63.7 ± 0.8, -1.8 ± 0.8
- C#C/C(F)=C/N.Cl[C@@H]1CO[C@@H]1Br → NCC(F)=C=C[C@]1(Br)OC[C@H]1Cl: 64.9 ± 2.2, -21.3 ± 0.8
- C=N[Si](C)(C)Cl.CP(C)C=O → CP(C=O)CCN[Si](C)(C)Cl: 78.6 ± 0.8, -24.8 ± 0.8
- CCSCCF.ClC(Br)=C1CC1 → CCS[C@@H](CF)C1([C@@H](Cl)Br)CC1: 86.8 ± 0.9, -35.5 ± 0.8
- CCSCCF.ClC(Br)=C1CC1 → CCSC[C@@H](F)C1([C@@H](Cl)Br)CC1: 88.3 ± 0.8, -37.5 ± 0.8
- CCSCCF.ClC(Br)=C1CC1 → CCSC[C@@H](F)C1([C@H](Cl)Br)CC1: 90.4 ± 0.8, -37.1 ± 0.8
- C1=CCN=CC1.OP1CCCN1 → OP1C[C@@H]([C@@H]2CCC=NC2)CN1: 91.9 ± 0.9, -23.4 ± 0.9